Calculated reactions (gas phase, electronic energies; reactants and products apart; closed-shell steps only)

reactant: F[C:2]1(C=[CH2:1])C[O:3]1.NO[C:4]1=[CH:5]OC1
product: NO[C@:4]12CO[C@H:5]1[CH2:1]C=[C:2](F)C[O:3]2
bonds: broken C2–O3; formed C1–C5, O3–C4
barrier: 147 ± 4 kJ/mol
reaction energy: -259 ± 4 kJ/mol

* * *

reactant: ClC1(Cl)C[CH:3]=[N:4]1.F[CH:1]1C[CH:2]=C1Br
product: F[C:1]1=C(Br)[CH:2]([N:4]2C(Cl)(Cl)C[CH2:3]2)C1
bonds: broken C1–H5; formed C2–N4, H5–C3
barrier: 169 ± 4 kJ/mol
reaction energy: -107 ± 4 kJ/mol

* * *

reactant: C=CC1=C([CH3:1])C[BH:2]O1
product: C=CC1=[O+][BH2-:2]CC1=[CH2:1]
bonds: broken C1–H3; formed B2–H3
barrier: 367 ± 2 kJ/mol
reaction energy: 159 ± 2 kJ/mol

* * *

reactant: BC(/C=[CH:3]/C)=[CH2:2].N#C[C@@H]1N[C@@H]1[SH:1]
product: B/C(=C/[C@H:3](C)[S:1][C@H]1N[C@H]1C#N)[CH3:2]
bonds: broken S1–H4; formed S1–C3, H4–C2
barrier: 130 ± 9 kJ/mol
reaction energy: -99 ± 4 kJ/mol

reactant: C=C(/C=C/C)[BH2:2].N#C[C@@H]1N[C@@H]1[SH:1]
product: C=C(/C=C/C)[BH2-:2][SH+:1]C1NC1C#N
bonds: formed S1–B2
barrier: 151 ± 9 kJ/mol
reaction energy: -54 ± 4 kJ/mol

reactant: BC(=C)/[CH:2]=[CH:3]/C.N#C[C@@H]1N[C@@H]1[SH:1]
product: BC(=C)[CH2:2][C@H:3](C)[S:1][C@H]1N[C@H]1C#N
bonds: broken S1–H4; formed S1–C3, H4–C2
barrier: 185 ± 4 kJ/mol
reaction energy: -83 ± 4 kJ/mol

reactant: BC(=C)/[CH:3]=[CH:4]/C.S[C@H]1N[C@H:2]1C#[N:1]
product: BC(=C)[C@H:3]([N:1]=C=[C:2]1N[C@@H]1S)[CH2:4]C
bonds: broken C2–H5; formed N1–C3, H5–C4
barrier: 216 ± 4 kJ/mol
reaction energy: 88 ± 4 kJ/mol

* * *

reactant: CS[C@]1(C)[C@H](C)[C@:2]1([CH2:1]C)[F:3]
product: CS[C@]1(C)[C@H](C)/[C:2]1=[CH:1]/C.[FH:3]
bonds: broken C1–H4, C2–F3; formed F3–H4
barrier: 288 ± 3 kJ/mol
reaction energy: 86 ± 3 kJ/mol

reactant: CC[C@]1(F)[C@@H:1](C)[C@:2]1(SC)[CH3:3]
product: CCC(F)([CH2:1]C)[C:2](SC)=[CH2:3]
bonds: broken C1–C2, C3–H4; formed C1–H4
barrier: 306 ± 9 kJ/mol
reaction energy: -40 ± 3 kJ/mol

* * *

reactant: CS[C:1](C)=[NH:2].FC1=[C:3](CS)[PH:4]1
product: CS[C@:1](C)([NH2:2])[C@@:3]1(CS)C(F)=[P:4]1
bonds: broken P4–H5; formed C1–C3, N2–H5
barrier: 112 ± 3 kJ/mol
reaction energy: -89 ± 3 kJ/mol

reactant: CSC([CH3:1])=[NH:2].F[C:3]1=[C:4](CS)P1
product: CSC(=[CH2:1])[NH:2][C@:3]1(F)P[C@H:4]1CS
bonds: broken C1–H5; formed N2–C3, H5–C4
barrier: 122 ± 3 kJ/mol
reaction energy: -131 ± 3 kJ/mol

reactant: CS[C:1](C)=[NH:2].FC1=C(CS)[PH:3]1
product: CS[CH:1](C)[NH:2][P:3]1C(F)=C1CS
bonds: broken P3–H4; formed C1–H4, N2–P3
barrier: 149 ± 4 kJ/mol
reaction energy: -119 ± 3 kJ/mol

reactant: CSC(C)=N.F[C:1]1=[C:2](C[SH:3])P1
product: CSC(C)=N.F[C@@H:1]1P[C@:2]12C[S:3]2
bonds: broken S3–H4; formed C1–H4, C2–S3
barrier: 219 ± 3 kJ/mol
reaction energy: -57 ± 3 kJ/mol

* * *

reactant: Br[C@@]12C[C@@H]1[NH:3]C2.CC(C)(N1SS1)[CH:2]=[CH2:1]
product: CC(C)(N1SS1)[C@H:2]([CH3:1])[N:3]1C[C@]2(Br)C[C@@H]21
bonds: broken N3–H4; formed C1–H4, C2–N3
barrier: 233 ± 9 kJ/mol
reaction energy: -99 ± 4 kJ/mol

* * *

reactant: CC1=C(F)C2=C(C1)[CH2:1][CH2:2]2
product: CC1=C(F)C(=[CH2:2])C(=[CH2:1])C1
bonds: broken C1–C2
barrier: 135 ± 3 kJ/mol
reaction energy: -109 ± 3 kJ/mol

reactant: C[C:1]1=C(F)C2=C(CC2)[CH2:2]1
product: C[CH:1]1C(F)=C2CCC2=[CH:2]1
bonds: broken C2–H3; formed C1–H3
barrier: 136 ± 3 kJ/mol
reaction energy: 8 ± 3 kJ/mol

reactant: CC1=C(F)C2=[C:1](CC2)[CH2:2]1
product: CC1=[CH:2][CH:1]2CCC2=C1F
bonds: broken C2–H3; formed C1–H3
barrier: 137 ± 3 kJ/mol
reaction energy: -25 ± 3 kJ/mol

reactant: FC1=C([CH3:1])C[C:2]2=C1CC2
product: FC1=C2CC[CH:2]2CC1=[CH2:1]
bonds: broken C1–H3; formed C2–H3
barrier: 304 ± 3 kJ/mol
reaction energy: -16 ± 3 kJ/mol

reactant: C[C:1]1=C(F)C2=C(C1)[CH2:2]C2
product: C[CH:1]1CC2=[CH:2]CC2=C1F
bonds: broken C2–H3; formed C1–H3
barrier: 315 ± 3 kJ/mol
reaction energy: 21 ± 3 kJ/mol

* * *

reactant: C[C@:1]1([C@H:2](F)CO)C[PH:3]1
product: C/[C:1](C[PH2:3])=[C:2](/F)CO
bonds: broken C1–P3, C2–H4; formed P3–H4
barrier: 276 ± 9 kJ/mol
reaction energy: 18 ± 2 kJ/mol

* * *

reactant: C=C(CN)O[CH2:4][O:3][NH:2]C=[CH2:1]
product: C([CH3:1])=[NH:2].C=C(CN)O[CH:4]=[O:3]
bonds: broken N2–O3, C4–H5; formed C1–H5
barrier: 118 ± 3 kJ/mol
reaction energy: -180 ± 3 kJ/mol

reactant: C=CNOC[O:1][C:2](=C)[CH2:3]N
product: C=CNOC[OH:1].C=[C:2]=[CH:3]N
bonds: broken O1–C2, C3–H4; formed O1–H4
barrier: 360 ± 3 kJ/mol
reaction energy: 121 ± 3 kJ/mol

* * *

reactant: CC1(O)O[CH:2]=[CH:1]1.CP12=NC1C2[OH:3]
product: CC1(O)O[CH2:2][CH:1]1[O:3]C1C2N=P21C
bonds: broken O3–H4; formed C1–O3, C2–H4
barrier: 252 ± 4 kJ/mol
reaction energy: -103 ± 4 kJ/mol

* * *

reactant: CC/C(C#[C:2]CC)=C/[CH3:1]
product: CCC(=C=[CH:2]CC)C=[CH2:1]
bonds: broken C1–H3; formed C2–H3
barrier: 216 ± 2 kJ/mol
reaction energy: 13 ± 2 kJ/mol

reactant: C/C=[C:1](\C#[C:2]CC)[CH2:3][CH3:4]
product: CC=[C:1]=C=[CH:2]CC.[CH2:3]=[CH2:4]
bonds: broken C1–C3, C4–H5; formed C2–H5
barrier: 278 ± 2 kJ/mol
reaction energy: 166 ± 2 kJ/mol